Easiest reactions found, calculated (electronic energies, gas phase; relative to separate molecules)

reaction, barrier, reaction energy (kcal/mol)
C=C/C(C)=N/[NH2+][BH2-]C(=C)SC >> C=[S+]C(=C)[BH2-][NH2+][N-]/C(C)=C\C  44.9 ± 0.8  +44.1 ± 0.9
C#C[C@H]1[C@@H](C)C(=N)[C@@H]1F >> C=C=CC(F)C(=N)C=C  45.3 ± 0.6  -3.7 ± 0.6
C#C[C@H]1[C@@H](C)C(=N)[C@@H]1F >> C/C=C1\NC=C=CC1F  51.2 ± 2.1  +7.2 ± 0.6
C#C[C@H]1[C@@H](C)C(=N)[C@@H]1F >> C#C[C@@H](CC)[C@@H](F)C#N  87.1 ± 0.7  -15.9 ± 0.6
N[C@H]1C[C@@H]1S.OC1=CN=CC1 >> N[C@H]1C[C@@]1(S)[C@@]1(O)C=NCC1  49.5 ± 0.8  -19.3 ± 0.8
N[C@H]1C[C@@H]1S.OC1=CN=CC1 >> N[C@H]1C[C@@]1(S)[C@]1(O)C=NCC1  52.0 ± 0.8  -16.0 ± 0.8